Calculated reactions (gas phase, no zero-point energy; closed-shell steps only; machine-learned potential)

From CC(O)C(=O)CN(S)CCN

| product | barrier (eV) | kind |
|---|---|---|
| C[C@H]1O[C@]1(O)CN(S)CCN | 2.56 ± 0.03 |  |
| CC(O)/C(O)=C\N(S)CCN | 3.16 ± 0.03 | [1,3] hydrogen shift |
| C[C@H](O)[C@@H]1CN(CCN)SO1 | 3.41 ± 0.09 |  |
| CC(O)C(=O)NCCN(C)S | 4.03 ± 0.03 |  |